[1,5] shift of a group, calculated (electronic energies, gas phase; closed-shell steps only; from a machine-learned potential)

(barrier; kcal/mol)
CCC(CC)=C(C)C=O>>C=C(CC)/C(C)=C\OC  77.1 ± 0.4
C=C/N=C(/C)SO>>CC(=S)/N=C\CO  50.6 ± 0.5
CC1=CCC(C)C=C1>>CC1=CC=CCC1C  63.9 ± 0.3
C=CC1(Cl)C=CC=N1>>C=Cn1cccc1Cl  45.3 ± 0.6
CCC1(OC)C=CC=C1C>>CCC1=C(C)C=CC1OC  46.9 ± 0.4
CCC1(OC)C=CC=C1C>>CCC1C=CC(C)=C1OC  45.6 ± 0.4
C=N/C=C(/C)SOC>>COC/N=C\C(C)=S  36.9 ± 0.6
CC(=C=C=O)C1CCC1>>C/C1=C\CCCOC#C1  77.8 ± 0.4
C=C=NC1=C(C)C1C>>C=C(C)/N=C1C=C\1C  75.8 ± 0.6
C/C=N/C(C)=N\CO>>C=N/C(C)=N\C(C)O  31.6 ± 0.6
C/C=C\C1=C(NO)C1>>CC(O)/C=C1/CC1=N  42.0 ± 2.1
COC1C=CN=CO1>>COC1N=CC=CO1  60.7 ± 0.6